Easiest reactions found, calculated (electronic energies, gas phase; products apart; closed-shell steps only)

reaction, reaction energy, barrier (kJ/mol)
CP(C)CC(=O)F >> CP(C)C=C=O.F  108 ± 2  235 ± 2
CP(C)CC(=O)F >> C=C(O)F.C=PC  226 ± 2  241 ± 2
CP(C)CC(=O)F >> C=C(F)OP(C)C  67 ± 2  259 ± 2
CP(C)CC(=O)F >> C=C=O.CP(C)F  73 ± 2  259 ± 2
CP(C)CC(=O)F >> CP1CC(=O)C1.F  95 ± 2  308 ± 2
CP(C)CC(=O)F >> CP(C)/C=C(\O)F  76 ± 2  320 ± 2
CP(C)CC(=O)F >> C=PC.CC(=O)F  121 ± 2  384 ± 2
C=CCCC(=O)F >> C=CCOC(=C)F  140 ± 2  231 ± 2
C=CCCC(=O)F >> C=CCC=C=O.F  137 ± 2  256 ± 2
C=CCCC(=O)F >> FC1=CCCCO1  45 ± 2  294 ± 2
C=CCCC(=O)F >> OC1(F)CC=CC1  12 ± 2  312 ± 2
C=CCCC(=O)F >> CC1CC=C(F)O1  56 ± 2  315 ± 2
C=CCCC(=O)F >> OC1(F)C=CCC1  5 ± 2  344 ± 2
C=CCCC(=O)F >> C=CC=C.O=CF  115 ± 2  384 ± 9
C=CCCC(=O)F >> FC1CCC=CO1  35 ± 2  429 ± 2
CC(=O)OCC(=O)F >> CC1(O)OC=C(F)O1  154 ± 3  233 ± 2
CC(=O)OCC(=O)F >> C=C1OCC(O)(F)O1  110 ± 2  276 ± 2
CC(=O)OCC(=O)F >> CC(=O)OC=C=O.F  160 ± 2  281 ± 2
CC(=O)OCC(=O)F >> C=C=O.O=C(F)CO  161 ± 2  304 ± 2
CC(=O)OCC(=O)F >> C=C(O)OCC(=O)F  122 ± 2  319 ± 2
CC(=O)OCC(=O)F >> CC(=O)OC1(F)CO1  137 ± 2  337 ± 2
CC(=O)OCC(=O)F >> CC(=O)OCF.[C-]#[O+]  60 ± 2  379 ± 2